Computed reactions and their energies (gas phase, electronic energies; reactants and products apart; ±1.5 kJ/mol)

C/C=C(\Br)[CH:3]=[O:4].C[B:1]1O[CH2:2]1 → C/C=C(\Br)[CH:3]1[CH2:2]O[B:1](C)[O:4]1 (two become one): broken B1–C2; formed B1–O4, C2–C3; reaction energy -326 kJ/mol

C/[CH:2]=C(\Br)C=[O:3].C1OB1[CH3:1] → C[CH:2](/C(Br)=C\[OH:3])[CH2:1]B1CO1 (addition): broken C1–H4; formed C1–C2, H4–O3; reaction energy -38 kJ/mol


C=C(C)/C(=C/[OH:1])[CH:2](C)[OH:3] → C=C(C)/C(C=[O:1])=[CH:2]/C.[OH2:3] (loss of water): broken O1–H4, C2–O3; formed O3–H4; reaction energy 41 kJ/mol

CC(/C(=C\O)[C:2](C)=[CH2:1])[OH:3] → C[C@H]1/C(=C\O)[C@H:2](C)[CH2:1][O:3]1 (rearrangement): broken O3–H4; formed C1–O3, C2–H4; reaction energy -6 kJ/mol

C=C(C)/[C:1](=C/O)[CH:2](C)[OH:3] → C=C(C)/[CH:1]=C/O.C[CH:2]=[O:3] (loss of acetaldehyde): broken C1–C2, O3–H4; formed C1–H4; reaction energy 71 kJ/mol